Calculated reactions (gas phase, electronic energies; relative to separate molecules; closed-shell steps only)

From CCC(C)(CON)SC

| product | barrier (eV) | kind |
|---|---|---|
| CC/C(C)=C\ON.CS | 2.80 ± 0.03 | loss of methanethiol |
| C/C=C(/C)CON.CS | 2.82 ± 0.03 | loss of methanethiol |
| CCC(C)(C=O)SC.N | 3.09 ± 0.03 | loss of ammonia |

---

From CC#CC(O)/N=C/CC

| product | barrier (eV) | kind |
|---|---|---|
| CC=C=CO.CCC#N | 1.88 ± 0.03 |  |
| CC#CC=O.CCC=N | 1.95 ± 0.03 |  |
| C/C=C/N1/C(=C/C)C1O | 2.34 ± 0.03 |  |
| CC#CC(O)N/C=C/C | 3.04 ± 0.03 | [1,3] hydrogen shift |
| C/C=C1/OC1/N=C/CC | 3.17 ± 0.03 |  |

---

From C1=NC2=C(CS2)O1.C=C(O)O

| product | barrier (eV) | kind |
|---|---|---|
| OC1(O)C[C@]23CSC2=N[C@H]1O3 | 0.91 ± 0.03 | [4+2] cycloaddition |
| C1=NC2=C(CS2)O1.CC(=O)O | 1.14 ± 0.04 | hydrogen shift, carried by another molecule |
| O=C(O)CN1COC2=C1SC2 | 1.47 ± 0.03 | addition |
| OC(O)=CC12CSC1=NCO2 | 1.51 ± 0.04 | addition |

---

From CCO/N=C(\F)[C@H]1C[C@H]1C

| product | barrier (eV) | kind |
|---|---|---|
| CCON1CC(C)C=C1F | 2.39 ± 0.03 | [1,3] shift of a group |
| C=CC/C=C(\F)NOCC | 2.39 ± 0.03 |  |
| C=C.C[C@@H]1C[C@@H]1[C@@H](F)N=O | 2.88 ± 0.03 | loss of ethylene |
| CCON/C(F)=C1\CC1C | 3.28 ± 0.03 | [1,3] hydrogen shift |
| C=C(CC)/C(F)=N/OCC | 3.29 ± 0.09 |  |

---

From CN[C@](N)([C@H](C)F)[C@H](C)OC

| product | barrier (eV) | kind |
|---|---|---|
| CN.CO[C@@H](C)C(=N)[C@H](C)F | 2.58 ± 0.03 | loss of methylamine |
| CO[C@@H](C)[C@@]1(N)[C@H](C)N1C.F | 2.67 ± 0.03 | loss of hydrogen fluoride |
| CN.CO/C(C)=C(/N)C(C)F | 2.94 ± 0.03 | loss of methylamine |
| C=N.CO[C@@H](C)[C-]([NH3+])[C@H](C)F | 3.29 ± 0.04 |  |
| C.CC=O.CN/C(N)=C(/C)F | 4.18 ± 0.03 |  |
| CC[C@H](F)[C@@](N)(NC)[C@H](C)O | 4.54 ± 0.03 |  |

---

From CC(=O)C1(P)CC1=O

| product | barrier (eV) | kind |
|---|---|---|
| CC(=O)C(=P)C(C)=O | 1.83 ± 0.09 |  |
| CC=O.O=C1CC1=P | 2.97 ± 0.03 | loss of acetaldehyde |
| CC(=O)[C@]12C[C@@]1(O)P2 | 3.13 ± 0.03 |  |

---

From NC#CC(=O)S.Nc1ccsc1

| product | barrier (eV) | kind |
|---|---|---|
| NC(=C=C(O)S)c1cscc1N | 1.72 ± 0.04 | addition |

---

From C=CC(O)(C=O)CS

| product | barrier (eV) | kind |
|---|---|---|
| C/C=C(\O)C=O.C=S | 1.74 ± 0.02 |  |
| C=C/C(O)=C/O.C=S | 1.78 ± 0.02 |  |
| C=C[C@]1(CS)O[C@H]1O | 2.50 ± 0.02 |  |
| C#C.O/C=C(\O)CS | 3.06 ± 0.02 | loss of acetylene |
| C=C=C(C=O)CS.O | 3.51 ± 0.02 | loss of water |

---

From C=C=C=NOC(N)(S)Cl

| product | barrier (eV) | kind |
|---|---|---|
| C=C=C=NOC(N)=S.Cl | 0.65 ± 0.03 | loss of hydrogen chloride |

---

From C=COC(=O)Cl.FC1(S)CS1

| product | barrier (eV) | kind |
|---|---|---|
| C[C@H](OC(=O)Cl)S[C@@]1(F)CS1 | 1.76 ± 0.03 | addition |

---

From NC1=NC1N

| product | barrier (eV) | kind |
|---|---|---|
| N=CC(=N)N | 1.20 ± 0.09 |  |
| N=C(N)[C]N | 1.84 ± 0.02 |  |
| N#CC(N)N | 2.00 ± 0.02 |  |
| N=C1[N-]C1[NH3+] | 2.30 ± 0.02 | [1,4] hydrogen shift |

---

From CO[C@H]1CC[C@]1(C)S

| product | barrier (eV) | kind |
|---|---|---|
| CCC(OC)C(C)=S | 2.92 ± 0.02 |  |
| C=C1CCC1OC.S | 3.21 ± 0.03 | loss of hydrogen sulfide |